Computed reactions, easiest found (gas phase, no zero-point energy; reactants and products apart; closed-shell steps only; from a machine-learned potential)

O=C=C1OC(=O)OC1=O

| product | barrier (eV) | reaction energy (eV) | kind |
|---|---|---|---|
| O=C=C1OC1=O.O=C=O | 2.71 ± 0.02 | +1.59 ± 0.02 | loss of carbon dioxide |

---

C=C(S)/N=C(/C)O

| product | barrier (eV) | reaction energy (eV) | kind |
|---|---|---|---|
| CC(=O)/N=C(\C)S | 0.85 ± 0.02 | -0.45 ± 0.02 | [1,5] hydrogen shift |
| C=C=NC(C)=O.S | 1.57 ± 0.02 | +1.04 ± 0.02 | loss of hydrogen sulfide |
| CC1(O)CC(S)=N1 | 2.07 ± 0.02 | +0.44 ± 0.02 | ring closure (ring of 4) |
| CC(=S)/N=C(/C)O | 2.07 ± 0.02 | -0.58 ± 0.02 | [1,3] hydrogen shift |

---

CC(N)C1CCOCC1

| product | barrier (eV) | reaction energy (eV) | kind |
|---|---|---|---|
| C=CC1CCOCC1.N | 3.12 ± 0.03 | +0.70 ± 0.03 | loss of ammonia |
| C=C[C@H](CCO)[C@H](C)N | 3.54 ± 0.03 | +0.59 ± 0.03 |  |
| CC=C1CCOCC1.N | 3.60 ± 0.03 | +0.59 ± 0.03 | loss of ammonia |
| C.N=CC1CCOCC1 | 3.72 ± 0.09 | +0.66 ± 0.03 | loss of methane |
| C1CCOCC1.CC=N | 4.40 ± 0.03 | +0.81 ± 0.03 |  |
| C.NC=C1CCOCC1 | 4.69 ± 0.03 | +0.71 ± 0.03 | loss of methane |
| C1CCOCC1.C=CN | 4.72 ± 0.03 | +0.94 ± 0.03 |  |

---

C=C(C)SCC.[SiH3]C1=CCO1

| product | barrier (eV) | reaction energy (eV) | kind |
|---|---|---|---|
| C=C(CC1([SiH3])CCO1)SCC | 1.44 ± 0.03 | -1.08 ± 0.03 | addition |
| CCSC1(C)COCC=C1[SiH3] | 2.71 ± 0.04 | -2.17 ± 0.03 |  |
| C=C(C)SCC/C([SiH3])=C\CO | 3.91 ± 0.03 | -1.51 ± 0.03 |  |

---

C/C=C\P.CC1=NC1CS

| product | barrier (eV) | reaction energy (eV) | kind |
|---|---|---|---|
| C=C[C@H](P)[C@]1(C)N[C@H]1CS | 1.25 ± 0.03 | -1.04 ± 0.03 | addition |
| C=C1[C@H](CS)N1[C@H](C)CP | 1.55 ± 0.03 | -0.61 ± 0.03 | addition |
| CC1=N[C@H]1CS[C@H](C)CP | 2.10 ± 0.03 | -0.98 ± 0.03 | addition |
| CC[C@H](P)SC[C@@H]1N=C1C | 2.26 ± 0.09 | -0.91 ± 0.03 | addition |

---

C/C=C(N)\C(O)=C/O

| product | barrier (eV) | reaction energy (eV) | kind |
|---|---|---|---|
| CC/C(N)=C(/O)C=O | 0.84 ± 0.02 | -0.87 ± 0.02 | [1,5] hydrogen shift |
| CCC(=[NH2+])/C([O-])=C\O | 1.68 ± 0.02 | +0.48 ± 0.03 | [1,4] hydrogen shift |
| C=C/C(N)=C(/O)CO | 1.78 ± 0.03 | -0.06 ± 0.02 | [1,5] hydrogen shift |
| C[C@H]1C(N)=C(O)[C@@H]1O | 2.28 ± 0.03 | +0.21 ± 0.02 | ring closure (ring of 4) |
| C/C=C(/N)C(=O)CO | 2.60 ± 0.02 | -0.44 ± 0.02 | [1,3] hydrogen shift |